[1,5] shift of a group, calculated (gas phase, electronic energies; closed-shell steps only)

reaction energy in kcal/mol
C#C/C(N)=C(\CC)CCC | C=C(CCC)C(N)=C=CC | -1.0 ± 0.7
CO/C=C(C)\C=C/Cl | C/C(C=O)=C/C(C)Cl | -21.3 ± 0.6
B/C(C=C)=C(\C)CC | B/C(=C/CC)C(=C)C | -1.4 ± 0.6
CC(CCC1CC1)C(=O)N=[N+]=[N-] | C/C=C(/[O-])N=[N+]=NCCC1CC1 | 72.5 ± 2.2
CC(CCC1CC1)C(=O)N=[N+]=[N-] | CN=[N+]=N/C([O-])=C\CCC1CC1 | 74.4 ± 2.2
CC(CCCN)C(=O)N=[N+]=[N-] | C/C=C(/[O-])N=[N+]=NCCCN | 72.9 ± 2.1
C=C/N=C(/CC)NN | CCC(=N)/N=C\CN | -20.4 ± 0.6
C=C1N=C[C@H](F)[C@@]1(F)CC | CCC1(F)C=CN=C1CF | 2.1 ± 0.7
CC1=NSC(C)(N)O/C1=C/N | C/C(N=S)=C1/O[C@](C)(N)[C@H]1N | 28.5 ± 2.1
C=N/C(N)=C(/CO)C(C)N | CC/N=C(N)/C(=C\N)CO | -21.4 ± 0.7
C=C1C=C(Br)C(C)(Br)C1 | CC1=C(Br)C=C(CBr)C1 | -1.1 ± 0.6
CC#COC1=CC1 | C=C1C=C(C)[C]O1 | -47.0 ± 0.3